Calculated barriers (electronic energies, gas phase; relative to separate molecules; closed-shell steps only; machine-learned potential)

reaction, barrier (eV)
CSNC=O.Cc1occc1Cl >> CSN[C@H]1O[C@@H]2C=C(Cl)[C@@]1(C)O2  1.70 ± 0.04
CSNC=O.Cc1occc1Cl >> CSN(C=O)C1(C)OCC=C1Cl  2.17 ± 0.04
CSNC=O.Cc1occc1Cl >> CS/N=C\O[C@]1(Cl)C=CO[C@H]1C  2.19 ± 0.04
CSNC=O.Cc1occc1Cl >> CS/N=C\O[C@]1(C)OC=C[C@H]1Cl  2.21 ± 0.04
CSNC=O.Cc1occc1Cl >> CS/N=C\OC1CC(Cl)=C(C)O1  2.31 ± 0.04
CSNC=O.Cc1occc1Cl >> C=C1OC=CC1(Cl)OCNSC  3.02 ± 0.04
CSNC=O.Cc1occc1Cl >> CC1=C(Cl)[C@H](C)[C@H](SNC=O)O1  3.03 ± 0.04
CC(=S)C1CN1.CC1(C)CS1 >> CC(=S)C1CN1C(C)(C)CS  2.02 ± 0.04
C[C@]12CCNO[C@H]1CC2 >> CC1(CCC=O)CCN1  2.30 ± 0.09
C[C@]12CCNO[C@H]1CC2 >> C=CONCCC(=C)C  3.14 ± 0.09
C[C@]12CCNO[C@H]1CC2 >> C[C@@]12CC[C@@H]1O[C@@H](N)C2  3.25 ± 0.03
C[C@]12CCNO[C@H]1CC2 >> CC1(CCNO)C=CC1  3.39 ± 0.03
N/C=N\C(=O)C(S)(CO)CF >> N=C/N=C(\O)C(S)(CO)CF  0.61 ± 0.03
C/C(S)=C(\N)N1CO1 >> CC(=S)/C(N)=N\CO  0.41 ± 0.03
C/C(S)=C(\N)N1CO1 >> CC(=[SH+])/C(N)=N\C[O-]  0.70 ± 0.09
C[SiH2]C(O)O.N#CC([SiH3])Br >> C[Si@H](/N=C/[C@H]([SiH3])Br)C(O)O  1.85 ± 0.03
C[SiH2]C(O)O.N#CC([SiH3])Br >> C[SiH2][C@H](O)OC(=N)[C@H]([SiH3])Br  2.13 ± 0.03
C[SiH2]C(O)O.N#CC([SiH3])Br >> C[SiH2][SiH2]C(Br)C#N.OCO  3.00 ± 0.03
C[SiH2]C(O)O.N#CC([SiH3])Br >> C[SiH2]C(O)(O)C(=N)C([SiH3])Br  3.90 ± 0.03
CCC1=CCOC1C >> C=C/C(=C\CO)CC  2.92 ± 0.01
CCC1=CCOC1C >> C.CCc1ccoc1  3.18 ± 0.01
CCC1=CCOC1C >> CC[C@H]1[C@@H]2CO[C@]12C  3.30 ± 0.02
CCC1=CCOC1C >> C=CC(CC)C(C)=O  3.37 ± 0.01
FN1C2N=P21F.O=C=C(O)N=O >> O=C(F)/C(O)=[N+](/[O-])P(F)N1C=N1  0.32 ± 0.05
FN1C2N=P21F.O=C=C(O)N=O >> O=NC(=O)C(=O)C1NP(F)N1F  1.01 ± 0.04
N/N=C/N1CCC1N >> N=CCC/N=C/NN  1.41 ± 0.02
N/N=C/N1CCC1N >> NC1CCN1/[C-]=N/[NH3+]  2.28 ± 0.02
CC(C)(C)C1C=C[O+]=C1c1ccco1 >> CC(C)(C)C1(c2ccco2)C=CC=[O+]1  0.99 ± 0.03
C=CNC(=O)N(C)N >> C=CNC(=O)N=C.N  3.01 ± 0.02
C=CNC(=O)N(C)N >> C=CNC1(O)NN1C  3.10 ± 0.03
C=CNC(=O)N(C)N >> C#C.CN(N)C(=N)O  3.42 ± 0.02
C=CNC(=O)N(C)N >> C=CN=C=O.CNN  4.10 ± 0.03
C=CNC(=O)N(C)N >> CN1NCCNC1=O  4.44 ± 0.03
COP(S)C1(C(C)=S)CS1 >> CC(=S)C1(P=S)CS1.CO  1.53 ± 0.03
COP(S)C1(C(C)=S)CS1 >> C[OH+]P([S-])C1(C(C)=S)CS1  1.56 ± 0.03